Easiest reactions found, calculated (electronic energies, gas phase; relative to separate molecules; closed-shell steps only; machine-learned potential, ±0.9 kcal/mol)

product, barrier, reaction energy (kcal/mol)

Start: CC1(CO)OP1.OC=C=C=CP
C[C@@]1(CO[C@H](P)C#CCO)OP1	59	-12